Calculated reaction energies (gas phase, no zero-point energy; relative to separate molecules; products apart, ions in contact; closed-shell steps only; from a machine-learned potential, ±0.7 kcal/mol)

# CC(OO)OCBr
1. Br.CC1OCOO1; reaction energy +7.4 kcal/mol  (loss of hydrogen bromide)
2. C=COCBr.OO; reaction energy +27.5 kcal/mol
# O=C(/C=C(\[O-])CCF)C[SiH3]
1. C=C(/C=C(\[O-])CCF)O[SiH3]; reaction energy +6.0 kcal/mol  ([1,3] shift of a group)
2. O=C(C[SiH3])CC(=O)C[CH-]F; reaction energy +56.1 kcal/mol  ([1,4] hydrogen shift)
3. C=C/C([O-])=C/C(=O)C[SiH3].F; reaction energy +11.6 kcal/mol  (loss of hydrogen fluoride)
4. O=C(C[SiH3])C/C([O-])=C/CF; reaction energy +13.6 kcal/mol  ([1,3] hydrogen shift)
5. O=C(CCF)C/C([O-])=C/[SiH3]; reaction energy +9.8 kcal/mol  ([1,3] hydrogen shift)
6. O=C/C(C[SiH3])=C(/[O-])CCF; reaction energy +0.4 kcal/mol
# C/N=C(\C)ON1CCC1N
1. CNC(C)=O.NC1CC=N1; reaction energy -30.4 kcal/mol
# C[SiH2]OC(C)=C1CCCC1
1. C/[SiH]=[O+]\[C-](C)C1CCCC1; reaction energy +48.3 kcal/mol  ([1,4] hydrogen shift)
2. C=C=C1CCCC1.C[SiH2]O; reaction energy +29.9 kcal/mol
# CO/C=C(/C)O.COC1=CPC1
1. CO[C@@H]([C@@H](C)O)[C@@]1(OC)C=PC1; reaction energy -13.3 kcal/mol  (addition)
2. CO[C@H](C(C)=O)[C@@H]1PC[C@H]1OC; reaction energy -26.7 kcal/mol  (addition)
# FCC1(Br)CCON1
1. Br.FCC1=NOCC1; reaction energy +5.3 kcal/mol  (loss of hydrogen bromide)
2. C=CC(Br)(CF)NO; reaction energy +11.6 kcal/mol
# CN1CNNC(=O)S1
1. CN1CNN=C(O)S1; reaction energy +5.6 kcal/mol  ([1,3] hydrogen shift)
2. C=NCNNC(O)=S; reaction energy +1.9 kcal/mol
3. CN(C=N)SC(=N)O; reaction energy -16.8 kcal/mol
4. CN(S)CNN=C=O; reaction energy +17.4 kcal/mol
# CO[C@@H]1C(=O)NC(=O)[C@@H]1N
1. CO[C@@H]1C(O)=NC(=O)[C@@H]1N; reaction energy +17.3 kcal/mol  ([1,3] hydrogen shift)
2. CO/C=C(\O)NC(=O)C=N; reaction energy +38.6 kcal/mol
3. CO[C@@H]1C(=O)N[C@H]1C(N)=O; reaction energy +15.1 kcal/mol
4. C=O.NC1C=C(O)NC1=O; reaction energy +33.8 kcal/mol  (loss of formaldehyde)
5. COC(C=O)C(=[NH2+])C(=N)[O-]; reaction energy +46.9 kcal/mol
6. COC1C(=O)NC(O)=C1N; reaction energy +21.0 kcal/mol  ([1,3] hydrogen shift)
7. COC1=C(O)NC(=O)C1N; reaction energy +24.4 kcal/mol  ([1,3] hydrogen shift)